Calculated reaction energies (gas phase, electronic energies; reactants and products apart; machine-learned potential)

# CC#CC1=CCC1.c1cc[nH]c1
1. CC#C[C@]1([C@H]2CC=CN2)C=CC1; ΔE = 3.2 ± 0.8 kcal/mol
2. CC1=C=C=CCC[C@H]2NC=C[C@@H]12; ΔE = 0.3 ± 0.8 kcal/mol

# C1=C(c2ccco2)CC1.c1cc[nH]c1
1. C1=C[C@@H]2N[C@H]1[C@H]1CC[C@@]21c1ccco1; ΔE = -8.9 ± 1.0 kcal/mol
2. C1=C[C@](c2ccco2)([C@@H]2C=CNC2)C1; ΔE = 4.5 ± 1.0 kcal/mol
3. C1=CC(C2(c3ccco3)CCC2)N=C1; ΔE = -12.3 ± 1.0 kcal/mol
4. C1=C[C@H]2[C@@H](N1)[C@H]1CCC1=C1OC=C[C@@H]12; ΔE = 45.8 ± 1.0 kcal/mol

# Cc1ccc(C2=CCC2)cc1.[SiH4]
1. CC1=CC([SiH3])C(=C2CCC2)C=C1; ΔE = -1.9 ± 0.8 kcal/mol
2. CC1=CC([SiH3])C(C2=CCC2)=CC1; ΔE = 1.4 ± 0.8 kcal/mol
3. CC1=CC/C(=C2\CCC2[SiH3])C=C1; ΔE = -1.0 ± 0.8 kcal/mol

# C=C(C)C1=CCC1.[SiH4]
1. CC(C)=C1CCC1[SiH3]; ΔE = -30.4 ± 0.6 kcal/mol
2. CC(C[SiH3])=C1CCC1; ΔE = -29.2 ± 0.6 kcal/mol
3. C=C(C)C1([SiH3])CCC1; ΔE = -27.5 ± 0.6 kcal/mol
4. CC(C)([SiH3])C1=CCC1; ΔE = -24.7 ± 0.6 kcal/mol

# N#CCC1=CCC1.[SiH4]
1. C=C1CCC1.[C-]#[N+][SiH3]; ΔE = -6.5 ± 0.6 kcal/mol
2. N#CC[C@H]1CC[C@@H]1[SiH3]; ΔE = -32.9 ± 0.6 kcal/mol

# CCC1=CCC1.[SiH4]
1. CC[C@H]1CC[C@@H]1[SiH3]; ΔE = -31.6 ± 0.5 kcal/mol
2. CCC1=CCC1[SiH3].[H][H]; ΔE = 4.7 ± 0.5 kcal/mol
3. CCC1=CC([SiH3])C1.[H][H]; ΔE = 5.1 ± 0.5 kcal/mol
4. CC([SiH3])C1=CCC1.[H][H]; ΔE = 5.5 ± 0.5 kcal/mol